Computed activation energies (gas phase, no zero-point energy; machine-learned potential)

C1[SiH2]S1

| product | barrier (kJ/mol) |
|---|---|
| C1[SiH-][SH+]1 | 169 ± 1 |
| C[SiH]=S | 229 ± 8 |
| [SiH2]=CS | 319 ± 1 |
| C1=[SiH]S1.[H][H] | 399 ± 1 |